Calculated start, saddle point and product (gas phase, electronic energies; ±0.03 eV)

COc1ccc(/C=C\N)cc1 → COC1=CC/C(=C\C=N)C=C1 ([1,5] hydrogen shift)

Start (Å)
C -2.341 -1.194 0.446
C -2.288 -2.534 0.528
N -1.156 -3.338 0.422
C -1.224 -0.284 0.176
C -1.461 0.909 -0.526
C -0.443 1.800 -0.807
C 0.860 1.528 -0.385
O 1.796 2.462 -0.710
C 3.123 2.203 -0.300
C 1.121 0.365 0.329
C 0.081 -0.525 0.604
H -3.319 -0.744 0.551
H -3.199 -3.080 0.731
H -1.353 -4.268 0.097
H -0.392 -2.921 -0.087
H -2.467 1.133 -0.858
H -0.631 2.713 -1.353
H 3.499 1.281 -0.746
H 3.197 2.137 0.786
H 3.713 3.042 -0.652
H 2.113 0.140 0.689
H 0.295 -1.398 1.206

Saddle point (Å), 1.88 eV above the start
C -2.448 -1.146 0.443
C -2.191 -2.520 0.404
N -0.985 -3.026 0.610
C -1.388 -0.239 0.371
C -1.573 1.048 -0.225
C -0.511 1.808 -0.593
C 0.833 1.365 -0.369
O 1.777 2.234 -0.826
C 3.121 1.867 -0.596
C 1.069 0.197 0.282
C -0.036 -0.658 0.689
H -3.450 -0.807 0.215
H -3.001 -3.169 0.078
H -0.906 -3.965 0.228
H -0.123 -1.907 0.344
H -2.581 1.387 -0.428
H -0.647 2.765 -1.079
H 3.353 0.912 -1.072
H 3.331 1.796 0.473
H 3.728 2.652 -1.035
H 2.072 -0.114 0.535
H 0.079 -1.055 1.698

Product (Å), 1.15 eV from the start
C -2.359 -1.241 0.179
C -2.352 -2.614 0.647
N -1.288 -3.254 0.979
C -1.285 -0.425 0.018
C -1.508 0.923 -0.463
C -0.494 1.787 -0.654
C 0.882 1.404 -0.389
O 1.759 2.412 -0.651
C 3.121 2.115 -0.421
C 1.185 0.178 0.062
C 0.126 -0.849 0.322
H -3.335 -0.838 -0.066
H -3.337 -3.082 0.700
H -1.538 -4.196 1.271
H 0.342 -1.769 -0.229
H -2.526 1.224 -0.669
H -0.669 2.791 -1.015
H 3.451 1.290 -1.056
H 3.292 1.855 0.624
H 3.675 3.014 -0.671
H 2.207 -0.115 0.259
H 0.172 -1.182 1.364

Bond lengths, start to saddle to product (Å; atoms in order): N3-H15 1.01, 1.44, 2.52; C11-H15 2.54, 1.30, 1.09


CCS[C@@](C)(N)[C@@H](C)N → [CH2-][C@@]([NH3+])(SCC)[C@@H](C)N ([1,3] hydrogen shift)

Start (Å)
C -0.210 1.665 2.783
C 0.183 2.168 1.404
S -0.728 1.443 0.019
C -0.155 -0.291 -0.049
C 1.358 -0.408 0.072
N -0.755 -1.035 1.058
C -0.650 -0.835 -1.422
C -0.036 -0.151 -2.639
N -0.436 -2.287 -1.435
H -0.003 0.603 2.882
H 0.343 2.211 3.549
H -1.275 1.816 2.954
H 1.250 2.047 1.224
H -0.034 3.232 1.305
H 1.875 0.188 -0.676
H 1.643 -1.455 -0.043
H 1.680 -0.098 1.063
H -0.721 -2.019 0.807
H -1.734 -0.781 1.130
H -1.732 -0.675 -1.431
H 1.032 -0.367 -2.697
H -0.500 -0.533 -3.548
H -0.164 0.928 -2.610
H 0.484 -2.497 -1.800
H -1.096 -2.729 -2.059

Saddle point (Å), 2.91 eV above the start
C -0.004 1.842 2.669
C 0.224 2.249 1.224
S -0.829 1.411 0.016
C -0.132 -0.257 -0.130
C 1.345 -0.378 0.184
N -0.643 -1.113 1.037
C -0.696 -0.862 -1.438
C -0.058 -0.228 -2.663
N -0.504 -2.316 -1.374
H 0.332 0.822 2.835
H 0.566 2.491 3.335
H -1.059 1.922 2.934
H 1.260 2.104 0.935
H -0.026 3.300 1.075
H 1.960 0.435 -0.200
H 1.726 -1.324 -0.222
H 0.432 -0.945 1.449
H -0.796 -2.062 0.689
H -1.457 -0.739 1.513
H -1.777 -0.693 -1.462
H 1.019 -0.395 -2.639
H -0.465 -0.676 -3.569
H -0.236 0.846 -2.695
H 0.472 -2.529 -1.546
H -1.032 -2.762 -2.112

Product (Å), 2.73 eV from the start
C 0.088 1.852 2.697
C 0.317 2.237 1.248
S -0.788 1.424 0.070
C -0.065 -0.243 -0.121
C 1.388 -0.336 0.118
N -0.677 -1.150 0.989
C -0.710 -0.832 -1.416
C -0.160 -0.172 -2.666
N -0.472 -2.283 -1.379
H 0.410 0.824 2.862
H 0.683 2.488 3.355
H -0.960 1.954 2.974
H 1.335 2.003 0.944
H 0.129 3.298 1.086
H 1.959 0.364 -0.490
H 1.745 -1.361 -0.043
H 0.028 -1.090 1.729
H -0.721 -2.091 0.574
H -1.591 -0.829 1.296
H -1.797 -0.692 -1.377
H 0.922 -0.306 -2.698
H -0.602 -0.630 -3.551
H -0.373 0.895 -2.682
H 0.516 -2.446 -1.547
H -0.982 -2.736 -2.126

Changing bonds at start, saddle and product (Å; atoms numbered as listed): C5-H17 1.09, 1.66, 2.24; N6-H17 2.61, 1.16, 1.02


CSC1=CCCN1N → CSC1=NCC=C1.N (loss of ammonia)

Start (Å)
C 1.652 0.527 2.407
S 0.095 1.192 1.807
C -0.156 0.162 0.421
C 0.524 -0.912 -0.004
C -0.078 -1.424 -1.287
C -1.378 -0.603 -1.378
N -1.271 0.501 -0.395
N -1.151 1.779 -1.033
H 2.412 0.575 1.630
H 1.950 1.152 3.245
H 1.529 -0.498 2.748
H 1.368 -1.359 0.494
H -0.295 -2.491 -1.242
H 0.593 -1.267 -2.135
H -2.231 -1.220 -1.100
H -1.562 -0.171 -2.357
H -0.168 2.032 -1.112
H -1.584 2.461 -0.426

Saddle point (Å), 2.13 eV above the start
C 1.384 0.654 2.690
S -0.165 1.361 2.104
C -0.513 0.320 0.742
C 0.210 -0.814 0.315
C -0.355 -1.202 -0.993
C -1.710 -0.491 -0.959
N -1.553 0.616 -0.014
N 0.382 1.055 -2.797
H 2.152 0.698 1.922
H 1.690 1.270 3.532
H 1.247 -0.368 3.032
H 1.099 -1.220 0.768
H -0.382 -2.272 -1.195
H 0.237 -0.719 -1.807
H -2.484 -1.156 -0.562
H -2.044 -0.125 -1.926
H 1.304 1.245 -2.391
H -0.249 1.582 -2.182

Product (Å), -0.98 eV from the start
C 1.587 0.251 2.654
S 0.209 1.148 1.915
C -0.344 0.017 0.703
C 0.196 -1.329 0.451
C -0.514 -1.822 -0.574
C -1.517 -0.790 -0.976
N -1.312 0.342 -0.082
N -0.130 1.911 -2.514
H 2.360 0.041 1.920
H 1.994 0.918 3.409
H 1.255 -0.665 3.134
H 1.000 -1.807 0.985
H -0.406 -2.791 -1.032
H 0.798 1.906 -2.116
H -2.543 -1.153 -0.877
H -1.380 -0.457 -2.008
H -0.235 2.805 -2.983
H -0.766 1.908 -1.725

Changing bonds at start, saddle and product (Å; atoms numbered as listed): C5-H14 1.09, 1.12, 4.24; N7-N8 1.43, 3.42, 3.13; N8-H14 3.68, 2.04, 1.01